Isomers by computed energy, kJ/mol (electronic energies, gas phase; best shapes found; ±3 kJ/mol)

| isomer | energy |
|---|---|
| N#CCCN(C=O)CS | 0 |
| N#CCCO/C=N/CS | 73 |
| N=C=CCN(C=O)CS | 105 |
| O=CN1CC[C]NSC1 | 200 |

| isomer | energy |
|---|---|
| CC(C)C(N)(N)Cl | 0 |
| CC(Cl)C(C)(N)N | 11 |
| C[C-](Cl)C(C)(N)[NH3+] | 268 |